Computed barriers for different R in [R]CN=C=S with hydrogen bromide (addition) (gas phase, electronic energies; relative to separate molecules; lowest routes found; machine-learned potential, ±0.6 kcal/mol)

R = hydroxy: Br.OCN=C=S → OC/N=C(/S)Br

| R | barrier (kcal/mol) | reaction energy (kcal/mol) |
|---|---|---|
| hydroxy | 18 | 0 |
| trimethylsilyl | 19 | -1 |
| dimethylamino | 19 | 1 |
| silyl | 20 | -2 |
| 4-pyridyl | 20 | -1 |
| 4-chlorophenyl | 20 | -1 |
| cyclobutyl | 20 | 0 |
| mercapto | 20 | -2 |
| allyl | 20 | 0 |
| isopropyl | 20 | 0 |
| H | 20 | 0 |
| aminomethyl | 20 | 0 |
| chloromethyl | 21 | -1 |
| acetyl | 21 | -1 |
| difluoromethyl | 22 | -2 |
| cyano | 23 | -3 |
| acetoxy | 24 | -1 |
| trifluoromethoxy | 24 | -2 |
| methylthio | 24 | -1 |